[R]C=CCOCC=C (loss of propene): calculated barriers against R (gas phase, electronic energies; products apart; lowest routes found)

R = silyl: C=CCOC/C=C/[SiH3] → C=CC.O=C/C=C/[SiH3]

R,barrier / kcal/mol,reaction energy / kcal/mol
dihydroxyboryl,43.7 ± 0.7,-0.6 ± 0.7
chloromethyl,43.8 ± 0.6,-0.8 ± 0.6
ethyl,44.1 ± 0.4,-2.7 ± 0.4
silyl,44.2 ± 0.6,-0.2 ± 0.6
chloro,44.2 ± 0.6,-0.6 ± 0.6
cyano,44.2 ± 0.6,3.2 ± 0.6
bromo,44.3 ± 0.6,-0.1 ± 0.6
trifluoromethoxy,44.4 ± 0.8,-0.7 ± 0.8
trimethylsilyl,44.7 ± 0.8,-0.3 ± 0.8
hydroxymethyl,44.7 ± 0.4,-1.7 ± 0.4
cyclopropyl,44.7 ± 0.4,-2.6 ± 0.4
trifluoromethyl,44.8 ± 0.8,1.4 ± 0.8
cyanomethyl,44.8 ± 0.7,0.7 ± 0.7
propargyl,45.1 ± 0.4,-1.3 ± 0.4
aminomethyl,45.2 ± 0.6,-2.4 ± 0.6
dimethylamino,45.3 ± 0.7,-7.2 ± 0.7
cyclobutyl,45.3 ± 0.5,-2.4 ± 0.4
methylthio,45.3 ± 0.6,-5.4 ± 0.6
2-hydroxyethyl,45.4 ± 0.4,-1.9 ± 0.4
allyl,45.7 ± 0.4,-2.2 ± 0.4
mercapto,45.7 ± 0.6,-2.6 ± 0.6
oxiranyl,45.9 ± 0.4,-1.8 ± 0.4
2-oxopropyl,46.0 ± 0.5,-1.4 ± 0.4
carboxymethyl,46.4 ± 0.5,-1.5 ± 0.4
methoxy,46.4 ± 0.4,-4.5 ± 0.4
difluoromethyl,47.7 ± 0.7,0.3 ± 0.7